Computed reactant, transition state and product (gas phase, no zero-point energy; from a machine-learned potential, ±0.5 kcal/mol)

C=C(C)OC(C)C(C)=O → C=CC(C)=O.CC(C)=O (loss of acetone)

Start (Å)
C -2.4 1.3 0.0
C -1.4 0.5 0.2
C -1.1 -0.3 1.4
O -0.6 0.2 -0.9
C 0.8 0.4 -0.8
C 1.2 1.7 -0.2
C 1.4 -0.8 -0.1
C 1.0 -2.2 -0.6
O 2.3 -0.7 0.7
H -3.1 1.4 0.9
H -2.6 1.8 -0.9
H -1.1 -1.4 1.2
H -1.8 -0.1 2.2
H -0.1 -0.0 1.8
H 1.1 0.3 -1.9
H 2.3 1.8 -0.3
H 0.7 2.5 -0.8
H 0.9 1.8 0.8
H 1.1 -2.9 0.2
H 0.0 -2.2 -1.0
H 1.7 -2.5 -1.4

Saddle point (Å), 38 kcal/mol above the start
C -1.8 1.4 0.7
C -1.4 0.1 0.6
C -1.1 -0.7 1.9
O -1.1 -0.5 -0.5
C 0.7 0.5 -1.1
C 0.7 1.8 -0.5
C 1.4 -0.6 -0.5
C 1.4 -1.9 -1.3
O 2.0 -0.5 0.5
H -2.0 1.9 1.6
H -2.2 1.8 -0.2
H -1.4 -1.7 1.8
H -1.5 -0.3 2.8
H 0.0 -0.7 2.1
H 0.3 0.4 -2.1
H 1.5 1.9 0.3
H 0.6 2.6 -1.1
H -0.4 1.8 0.2
H 1.2 -2.7 -0.6
H 0.7 -1.9 -2.1
H 2.4 -2.1 -1.7

Product (Å), -7 kcal/mol from the start
C -1.6 1.2 1.0
C -1.5 -0.3 0.7
C -1.3 -1.2 1.9
O -1.7 -0.8 -0.4
C 1.2 0.9 -1.6
C 1.3 2.1 -1.2
C 1.4 -0.3 -0.6
C 1.4 -1.7 -1.2
O 1.5 -0.1 0.6
H -2.3 1.4 1.7
H -1.8 1.7 0.0
H -1.5 -2.2 1.7
H -1.9 -0.9 2.8
H -0.3 -1.0 2.3
H 1.0 0.6 -2.6
H 1.6 2.3 -0.1
H 1.2 2.9 -1.8
H -0.6 1.5 1.4
H 1.6 -2.4 -0.4
H 0.4 -1.8 -1.6
H 2.1 -1.7 -2.0

Changing bonds at start, saddle and product (Å; atoms numbered as listed): O4-C5 1.43, 2.09, 3.52; C6-H18 1.09, 1.26, 3.24; C1-H18 3.45, 1.55, 1.09